Computed reactions and barriers (electronic energies, gas phase; products apart; closed-shell steps only)

C([CH2:3][CH:2]1C=CO[CH:1]=C1)#[CH:4] → C(=[CH2:3])=[CH:4][CH:1]1C=[CH:2]C=CO1 ([3,3] sigmatropic shift): broken C2-C3; formed C1-C4; Ea = 40.8 ± 0.6 kcal/mol, energy change 0.9 ± 0.4 kcal/mol

C#CC[CH:1]1C=C[O:4][CH:3]=[CH:2]1 → C#CC/[CH:1]=C/C=[O:4].[CH:2]#[CH:3] (retro-[4+2] cycloaddition): broken C1-C2, C3-O4; Ea = 72.4 ± 0.4 kcal/mol, energy change 46.4 ± 0.4 kcal/mol

C#CC[CH:2]1C=[CH:1]O[CH:4]=[CH:3]1 → C#CC[C:2]1=C[C@H:1]2O[C@H:4]2[CH2:3]1 (rearrangement): broken C2-H5; formed C1-C4, C3-H5; Ea = 77.2 ± 0.4 kcal/mol, energy change 11.4 ± 0.4 kcal/mol

* * *

c1cc[cH:4]c([CH2:3][N:2]=[CH2:1])c1 → C1=CC(=[CH2:3])[CH2:4]C=C1.[CH:1]#[N:2] (loss of hydrogen cyanide): broken C1-H5, N2-C3; formed C4-H5; Ea = 60.1 ± 0.6 kcal/mol, energy change 31.4 ± 0.6 kcal/mol

c1cc[cH:4][c:3]([CH2:2]N=[CH2:1])c1 → C1=C[C@H:3]2[CH:2]=N[CH2:1][C@H:4]2C=C1 (rearrangement): broken C2-H5; formed C1-C4, C3-H5; Ea = 76.0 ± 0.7 kcal/mol, energy change 11.3 ± 0.6 kcal/mol

c1c[cH:3]cc(CN=[CH2:1])[cH:2]1 → C1=C[CH2:3]C=C2CN=[CH:1][CH:2]12 (rearrangement): broken C1-H4; formed C1-C2, C3-H4; Ea = 85.8 ± 0.6 kcal/mol, energy change 14.5 ± 0.7 kcal/mol

C=N[CH2:1]c1cc[cH:2]cc1 → C=N[CH:1]=C1C=C[CH2:2]C=C1 ([1,5] hydrogen shift): broken C1-H3; formed C2-H3; Ea = 95.3 ± 0.6 kcal/mol, energy change 20.6 ± 0.6 kcal/mol

C=N[CH2:1]c1cccc[cH:2]1 → C=N/[CH:1]=C1/C=CC=C[CH2:2]1 (hydrogen shift): broken C1-H3; formed C2-H3; Ea = 97.5 ± 0.7 kcal/mol, energy change 23.9 ± 0.6 kcal/mol

* * *

C=C[CH2:1]CCC[C:2](OO)=[O:3] → C=C[C@@H:1]1CCC[C@:2]1(OO)[OH:3] (rearrangement): broken C1-H4; formed C1-C2, O3-H4; Ea = 82.5 ± 0.4 kcal/mol, energy change 7.0 ± 0.4 kcal/mol

O=C(C[CH2:1]CC[CH:2]=[CH2:3])OO → O=C(C[CH:1]1CC[CH2:2][CH2:3]1)OO (rearrangement): broken C1-H4; formed C1-C3, C2-H4; Ea = 102.7 ± 0.4 kcal/mol, energy change -16.1 ± 0.4 kcal/mol

* * *

CSCC(C)(C)[C:1](ON)([OH:2])[Cl:3] → CSCC(C)(C)[C:1](ON)=[O:2].[ClH:3] (loss of hydrogen chloride): broken C1-Cl3, O2-H4; formed Cl3-H4; Ea = 20.1 ± 0.8 kcal/mol, energy change -1.8 ± 0.8 kcal/mol

CSCC(C)(C)[C:1](Cl)([OH:2])[O:3]N → CSCC(C)(C)[C:1](Cl)=[O:2].N[OH:3] (fragmentation): broken C1-O3, O2-H4; formed O3-H4; Ea = 50.3 ± 0.8 kcal/mol, energy change 9.2 ± 0.8 kcal/mol

CSC[C:1](C)([CH3:2])[C:3](O)(ON)[Cl:4] → CSC[C@:1](C)([C@@:3](O)(ON)[CH3:2])[Cl:4] (rearrangement): broken C1-C2, C3-Cl4; formed C1-Cl4, C2-C3; Ea = 64.6 ± 0.8 kcal/mol, energy change 3.8 ± 0.8 kcal/mol